[1,2] hydrogen shift, calculated barrier and reaction energy (gas phase, no zero-point energy; closed-shell steps only)

(barrier, reaction energy; kcal/mol)
CO[C@]1(F)OC(CF)=C[Si@@H]1C | COC1(F)[O+]=C(CF)C[Si-]1C | 69.3 ± 0.8 | 46.0 ± 0.8
CC1(C)C(O)=C(N)OC1Cl | CC1(C)[C@@H](Cl)OC(=[NH2+])[C@H]1[O-] | 56.0 ± 0.7 | 18.7 ± 0.7
CN=C1CCCC1 | C=[NH+][C-]1CCCC1 | 72.7 ± 0.5 | 34.1 ± 0.5
CN1CC(C)(NO)CO1 | CN1CC(C)([NH2+][O-])CO1 | 47.4 ± 0.6 | 18.6 ± 0.6
C/C(=N\N)[C@H](C)[C@@H](C)CS | C/C(=[NH+]\[NH-])[C@H](C)[C@@H](C)CS | 67.2 ± 0.7 | 20.7 ± 0.7
CCC(F)OC#CNO | CCC(F)O[C]/C=N\O | 62.5 ± 0.7 | 4.1 ± 0.6
ClC1=CSCS1 | ClC1[C]SCS1 | 62.1 ± 0.5 | 38.6 ± 0.4
NC1CSC/C1=N\C#CS | NC1CSCC1=[N+]=C=C[S-] | 44.6 ± 0.7 | 7.7 ± 0.8
C/N=C(/F)SCl | [CH2-]/[NH+]=C(/F)SCl | 74.9 ± 0.5 | 27.1 ± 0.5
C/C=C(/[C@@H](C)N)[C@H](N=O)[SiH2]C | C/C=C(\C(=[NH+]/[O-])[SiH2]C)C(C)N | 44.2 ± 0.8 | -9.8 ± 0.8
C=C1C=NC1 | C=C1C=[NH+][CH-]1 | 78.9 ± 0.4 | 41.4 ± 0.3